Calculated reactions (electronic energies, gas phase; relative to separate molecules; machine-learned potential, ±3 kJ/mol)

FC1C[C:1]1=[S:2].NC1=NN1C[OH:3] → NC1=NN1C[O:3][C@@:1]1([SH:2])C[C@H]1F (addition): broken O3–H4; formed C1–O3, S2–H4; activation energy 106 kJ/mol   reaction energy -101 kJ/mol